[R]C1=CCC1 with chloride: computed barriers for 10 substituents R (gas phase, electronic energies; relative to the pair in contact; closed-shell steps only; lowest routes found; ±0.6 kcal/mol)

R = tert-butyl: CC(C)(C)C1=CCC1.[Cl-] → [CH2-]C/C(=C/Cl)C(C)(C)C

R,barrier relative to R = H / kcal/mol,reaction energy / kcal/mol
4-cyanophenyl,-0.4,63.4
H,0.0,56.7
difluoromethyl,3.3,61.8
chloromethyl,3.5,56.8
mercapto,5.7,64.5
4-chlorophenyl,6.0,62.6
2-furyl,6.1,61.9
methoxymethyl,6.9,60.7
tert-butyl,9.4,63.6
methoxy,9.6,63.4
(R = H: 73.5 kcal/mol)